Easiest reactions found, calculated (electronic energies, gas phase; products apart; ±0.6 kcal/mol)

Reactant: CSC(C)(C=C=N)CS
Product: C/C(=C/C#N)CS.CS
Reaction energy: -6.1 kcal/mol
Barrier: 36.6 kcal/mol

Reactant: CSC(C)(C=C=N)CS
Product: CSC1(C)CSC(=N)C1
Reaction energy: -31.0 kcal/mol
Barrier: 40.8 kcal/mol

Reactant: CSC(C)(C=C=N)CS
Product: C/C(=C\C=N)CS.C=S
Reaction energy: 17.9 kcal/mol
Barrier: 46.0 kcal/mol

Reactant: CSC(C)(C=C=N)CS
Product: C=S.CS/C(C)=C/C=N
Reaction energy: 17.6 kcal/mol
Barrier: 46.8 kcal/mol

Reactant: CSC(C)(C=C=N)CS
Product: CSC1(C)C=C(N)SC1
Reaction energy: -24.2 kcal/mol
Barrier: 47.3 kcal/mol

Reactant: CSC(C)(C=C=N)CS
Product: CSC(C)(CS)CC#N
Reaction energy: -25.4 kcal/mol
Barrier: 66.8 kcal/mol

Reactant: CSC(C)(C=C=N)CS
Product: C#CN.C=C(CS)SC
Reaction energy: 38.0 kcal/mol
Barrier: 69.2 kcal/mol

Reactant: CSC(C)(C=C=N)CS
Product: C=S.CSC(C)C=C=N
Reaction energy: 28.3 kcal/mol
Barrier: 78.2 kcal/mol